Loss of carbon monoxide, calculated (electronic energies, gas phase; products apart; closed-shell steps only)

reaction energy, barrier in kJ/mol
CB(CN)C(=O)O → CB(O)CN.[C-]#[O+]: -101 ± 2, 46 ± 2
O=C=C(O)CCCCO → O=CCCCCO.[C-]#[O+]: -80 ± 2, 257 ± 2
CCC[Si@@]1(F)CC[C@H](C)C1=O → C=CCC[SiH](F)CCC.[C-]#[O+]: 90 ± 3, 270 ± 3
CCC[Si@@]1(F)CC[C@H](C)C1=O → C/C=C/C[SiH](F)CCC.[C-]#[O+]: 76 ± 3, 281 ± 3
C=C(C#CSC(=O)Cl)CF → C=C(C#CSCl)CF.[C-]#[O+]: 64 ± 3, 287 ± 9
COCC(N)O/N=C/C=O → [C-]#[O+].[CH]NOC(N)COC: 185 ± 3, 304 ± 3
O=C(F)SC1(F)CSC1 → FSC1(F)CSC1.[C-]#[O+]: 127 ± 3, 308 ± 3
CCC(C)C(=O)Cl → CCC(C)Cl.[C-]#[O+]: 41 ± 2, 310 ± 2
C=C1NC(=O)C1C → CC1CC1=N.[C-]#[O+]: 139 ± 2, 314 ± 9
CCCC(Cl)(Cl)CC(=O)F → CCCC(Cl)(Cl)CF.[C-]#[O+]: 73 ± 3, 392 ± 3